Computed reactions, easiest found (gas phase, no zero-point energy; reactants and products apart; closed-shell steps only; machine-learned potential)

# O=C(Br)OCO.OC#CC1=NC1
1. OCOC(O)(Br)OC#CC1=NC1; energy change 5.0 ± 0.8 kcal/mol   barrier 29.1 ± 0.9 kcal/mol  (addition)
2. O=C(Br)OC#CC1=NC1.OCO; energy change 11.3 ± 0.8 kcal/mol   barrier 38.6 ± 0.9 kcal/mol
# C[C@H]1CCC(=O)O[C@H]1ON
1. C[C@H]1CCC(=O)NO[C@@H]1O; energy change -1.9 ± 0.7 kcal/mol   barrier 37.0 ± 0.7 kcal/mol
2. C/C(=C/ON)CCC(=O)O; energy change 9.7 ± 0.7 kcal/mol   barrier 56.4 ± 0.7 kcal/mol
3. CC(CCC=O)C(=O)ON; energy change 4.2 ± 0.7 kcal/mol   barrier 66.0 ± 0.7 kcal/mol
4. CC[C@H](C)[C@@H]1ONC(=O)O1; energy change -1.6 ± 0.7 kcal/mol   barrier 84.4 ± 0.7 kcal/mol
# C#C[C@](F)(CC)[C@H](C)C=C
1. C/C=C/CC=C=C(F)CC; energy change -0.1 ± 0.7 kcal/mol   barrier 34.9 ± 0.7 kcal/mol  ([3,3] sigmatropic shift)
2. C=C=C(F)CC.C=CC=C; energy change 23.7 ± 0.7 kcal/mol   barrier 59.1 ± 0.7 kcal/mol  (loss of butadiene)
3. C=C.C=C=C(F)C(C)C=C; energy change 29.8 ± 0.7 kcal/mol   barrier 61.0 ± 0.7 kcal/mol  (loss of ethylene)
4. CCC1=C=C[C@H](CF)[C@H]1C; energy change 29.8 ± 2.1 kcal/mol   barrier 85.2 ± 2.1 kcal/mol
# C[C@H]1C[SiH2]C[C@@H](N)[C@@H]1N
1. C[C@H]1C[SiH2][CH-][C@@H]([NH3+])[C@@H]1N; energy change 61.3 ± 0.6 kcal/mol   barrier 71.5 ± 0.6 kcal/mol  ([1,3] hydrogen shift)
2. CC1=CC(N)C[SiH2]C1.N; energy change 14.9 ± 0.6 kcal/mol   barrier 78.5 ± 0.7 kcal/mol  (loss of ammonia)
3. C[SiH2]C[C@H](C)[C@@H](N)C=N; energy change 13.1 ± 0.6 kcal/mol   barrier 100.1 ± 0.6 kcal/mol
4. CCC[SiH2]CC(N)C=N; energy change 16.7 ± 0.6 kcal/mol   barrier 105.4 ± 0.6 kcal/mol